Calculated relative energies of isomers, kcal/mol (gas phase, electronic energies; best shapes found; from a machine-learned potential, ±0.4 kcal/mol)

CC(=O)CCF < C/C(O)=C/CF < C/C(O)=C\CF < C=C(O)CCF < C[C@@]1(O)C[C@H]1F
0.0, 9.2, 10.7, 11.2, 23.9